Isomers by computed energy, kJ/mol (electronic energies, gas phase; best shapes found; ±3 kJ/mol)

CN1CSC(C)(CF)C1 < CN1CCC(S)(CF)C1 < C/C(=C/N(C)CS)CF < C=C(CF)CN(C)CS
0, 4, 69, 84

---

COC[C@]1(Cl)CC[C@H](C)C1 < C=C(C)CCC(Cl)COC < COCC1(Cl)CCC1(C)C
0, 70, 72

---

COC1([C]NN)CPC1 < COCPCC#CNN < COCPC/C=[C-]/[NH+]=N
0, 4, 73

---

CSC(Cl)CCCC(C)=O < CSC(Cl)CC/C=C(/C)O < CS[C@H](Cl)[C@H]1CC[C@]1(C)O
0, 45, 70